[1,5] hydrogen shift, calculated reaction energy and barrier (gas phase, electronic energies; closed-shell steps only; from a machine-learned potential)

(reaction energy, barrier; kcal/mol)
C=CC(C=C)=C(CF)N=O → C=C=C(C=C)/C(CF)=N\O: -0.9 ± 2.1, 25.6 ± 2.1
CSNC(F)/N=C(/C)C(=O)F → CSN/C(F)=N\C(C)=C(/O)F: 14.6 ± 0.8, 52.3 ± 0.8
CCNC1=C=C(O)CCN1 → CCNC1=C=C([O-])CC[NH2+]1: 33.9 ± 0.7, 57.0 ± 0.7
O=S1(=O)CCC=C1C1CO1 → O=S1(O)=C(C2CO2)C=CC1: 43.9 ± 0.7, 63.6 ± 0.7
CC(=O)CC1=CCCS1(=O)=O → CC(=O)CC1=S(=O)(O)CC=C1: 40.0 ± 0.8, 64.5 ± 0.8
CC1=CCCS1(=O)=O → CC1=S(=O)(O)CC=C1: 46.9 ± 0.6, 64.7 ± 0.6